[R]C(C=C)NC=C ([1,3] hydrogen shift): computed barriers against R (gas phase, electronic energies; closed-shell steps only; lowest routes found; ±2 kJ/mol)

R = 4-chlorophenyl: C=CNC(C=C)c1ccc(Cl)cc1 → C=CC(/N=C/C)c1ccc(Cl)cc1

| R | barrier relative to R = H (kJ/mol) | reaction energy (kJ/mol) |
|---|---|---|
| trifluoromethoxy | 13 | -16 |
| aminomethyl | 12 | -15 |
| 4-chlorophenyl | 0 | -23 |
| methylthio | 3 | -21 |
| trifluoromethyl | -2 | -24 |
| silyl | -4 | -25 |
| chloromethyl | 7 | -23 |
| ethyl | 2 | -23 |
| difluoromethyl | 2 | -23 |
| fluoromethyl | -1 | -25 |
| methyl | 1 | -23 |
| 2-hydroxyethyl | 11 | -14 |
| methoxycarbonyl | 18 | -5 |
| bromo | 17 | -14 |
| dimethylamino | 5 | -15 |
| propargyl | 1 | -22 |
| dihydroxyboryl | -1 | -32 |
| H | 0 | -17 |
| dimethylphosphino | 3 | -26 |
| fluoro | 15 | -12 |
| tert-butyl | -9 | -27 |
| cyano | 4 | -26 |
| hydroxymethyl | -1 | -20 |
| chloro | 10 | -18 |
| isopropyl | -8 | -28 |
| methoxy | 6 | -17 |
(R = H: 268 kJ/mol)